Addition, calculated (gas phase, electronic energies; relative to separate molecules; closed-shell steps only)

(reaction energy, barrier; kcal/mol)
CC1=NCNS1.CCC=C=N → CC[C@@H](C#N)[C@]1(C)NCNS1: -38.0 ± 0.8, 13.3 ± 0.8
CC1C=C1P.S=C1CCC=N1 → C[C@@H]1C(=P)[C@H]1[C@H]1CCC(=S)N1: -50.5 ± 0.8, 18.7 ± 0.8
C=CP(C)Cl.OC1SC=C1S → CP(Cl)CC[C@@H]1S[C@@H](O)C1=S: -33.7 ± 0.8, 20.2 ± 0.8
CCC(O)N=O.N=C=C(O)SF → CCC(O)N(O)C(=N)C(=O)SF: -56.8 ± 0.8, 20.3 ± 0.8
CC1C=C1P.S=C1CCC=N1 → C[C@@H]1[C@H](P)[C@H]1N1C=CCC1=S: -52.8 ± 0.8, 25.5 ± 0.8
C/C=N\C(=O)F.O=C=C(F)CP → CC(NC(=O)F)C(=O)/C(F)=C/P: -49.7 ± 0.8, 28.0 ± 0.8
FC1=NNN1.NO/C(F)=C\O → NO[C@@H](F)[C@@H](O)[C@]1(F)N=NN1: -35.1 ± 0.8, 30.1 ± 0.8
FCCC#CCl.N/C=C(\O)P → N=CC(O)(P)/C(Cl)=C/CCF: -44.7 ± 0.8, 30.3 ± 0.8
C=C1C[Si]1(C)Cl.C=CCNCS → C[C@@]1(C/C=C/NCS)C[Si@]1(C)Cl: -36.6 ± 0.8, 31.6 ± 0.8
C=CP(C)Cl.OC1SC=C1S → C[C@@H]([C@H]1SC(O)=C1S)P(C)Cl: -32.8 ± 0.8, 33.0 ± 0.8
C1=C(N2CN2)C1.O=C1CNC1F → F[C@@H]1NC[C@H]1OC1(N2CN2)C=C1: -14.5 ± 0.8, 33.4 ± 0.8
C=C1C[Si]1(C)Cl.C=CCNCS → C[Si]1(Cl)C=C1CCCCNCS: -30.8 ± 0.8, 34.3 ± 0.8
C/C(Cl)=C/[SiH3].Cl/C=C\CBr → C=C(Cl)[C@@H]([SiH3])[C@H](Cl)CCBr: -20.8 ± 0.7, 37.0 ± 0.7
C/C=C\C(C)F.C=C1SC1N → C=C[C@@H](C[C@H]1S[C@H]1N)[C@H](C)F: -28.1 ± 0.8, 37.5 ± 0.8
CC1=CC1CN.NPC#CCO → C[C@@]1(OCC#CPN)C[C@@H]1CN: -40.0 ± 0.8, 43.0 ± 0.8
COc1noc(=O)n1Cl.CSC(C)N → CO[C@@]1(N[C@@H](C)SC)NOC(=O)N1Cl: -5.7 ± 1.0, 44.0 ± 1.0
CC1=NCNS1.CCC=C=N → CCCC(=N)C1(C)N=CNS1: -31.9 ± 0.8, 44.8 ± 0.8
C=C(C=O)NC.C=CC(S)CS → C/N=C(/C=O)C[C@@H](C)[C@@H](S)CS: -22.1 ± 0.8, 45.0 ± 0.8
CC(=O)C(F)Cl.F/C(Cl)=N/CBr → C[C@@](O)([C@@H](F)Cl)[C@](F)(Cl)/N=C\Br: -10.2 ± 0.8, 45.7 ± 0.8
C=CC(=O)PF.O=C1BNCO1 → C/C=C(/OB1NCOC1=O)PF: -47.7 ± 0.8, 48.7 ± 0.8
C=C(C)C=C=N.FCBr → C/C(=C/C=N)CC(F)Br: -31.8 ± 0.6, 54.3 ± 2.1
C=C(C=O)NC.C=CC(S)CS → C=C[C@@H](S)[C@@H](S)C/C(=C\O)NC: -6.6 ± 0.8, 56.5 ± 0.8
CNC(C)SC.O=CCC(F)=S → CN[C@@H](C[C@](F)(S)CC=O)SC: -17.4 ± 0.8, 64.8 ± 0.8
ClC1C=CC1.OC(P)CBr → O[C@@H](CBr)P[C@@H]1CC[C@H]1Cl: -32.9 ± 0.7, 71.4 ± 0.7